Easiest computed reactions found for C#CCN, by partner (electronic energies, gas phase; relative to separate molecules; products in contact)

| partner | products | barrier (kJ/mol) | reaction energy (kJ/mol) |
|---|---|---|---|
| methylborane | CB/C=C/CN | -6 ± 2 | -215 ± 2 |
| dimethylborane | C=C(CN)B(C)C | 23 ± 2 | -201 ± 2 |
| formonitrile oxide | NCc1ccno1 | 51 ± 2 | -341 ± 2 |
| isoprene | CC1=CCC=C(CN)C1 | 112 ± 3 | -251 ± 3 |
| formic acid | C=C(CN)OC=O | 123 ± 2 | -114 ± 2 |
| hydrogen bromide | C#C.C=[NH2+].[Br-] | 134 ± 2 | 54 ± 1 |
| pyridine | NCC1=C[C@@H]2C=C[C@H]1N=C2 | 140 ± 3 | -58 ± 3 |
| aniline | NCC1=C[C@]2(N)C=C[C@H]1C=C2 | 159 ± 3 | -8 ± 3 |